Computed reactions, easiest found (gas phase, electronic energies; reactants and products apart; closed-shell steps only)

N=C1C(=S)C1O.O=C1[C@H]2CS[C@@H]12
* N=C1S/C1=C\OC(=O)C1CCS1, ΔE -359 ± 4 kJ/mol   Ea = 133 ± 4 kJ/mol


C=C=C(C)/C(O)=C/OCC
* C=C1C(C)=C(O)C1OCC, ΔE -28 ± 2 kJ/mol   Ea = 130 ± 2 kJ/mol  (ring closure (ring of 4))
* C=C.C=C=C(C)C(O)C=O, ΔE +60 ± 2 kJ/mol   Ea = 200 ± 2 kJ/mol  (loss of ethylene)


N[C@@]1(F)CO[C@@H]1Br
* F.N=C1COC1Br, ΔE +68 ± 2 kJ/mol   Ea = 215 ± 2 kJ/mol  (loss of hydrogen fluoride)
* N/C(F)=C\OCBr, ΔE +25 ± 2 kJ/mol   Ea = 275 ± 9 kJ/mol


COc1ccc(-c2c[nH]c(=O)nc2N)cc1
* COc1ccc(-c2cnc(=O)[nH]c2N)cc1, ΔE +30 ± 5 kJ/mol   Ea = 309 ± 5 kJ/mol  ([1,5] hydrogen shift)
* COc1ccc(C2C=[NH+]C([O-])=NC2=N)cc1, ΔE +185 ± 5 kJ/mol   Ea = 349 ± 5 kJ/mol  ([1,3] hydrogen shift)


C[C@@H]1[C@H]2C[C@H]2O[C@H]1CF
* CC1=C[C@@H](C)[C@H](CF)O1, ΔE -76 ± 3 kJ/mol   Ea = 271 ± 9 kJ/mol
* C=C1C[C@@H](C)[C@H](CF)O1, ΔE -66 ± 3 kJ/mol   Ea = 274 ± 3 kJ/mol
* C=C1CO[C@@H](CF)[C@@H]1C, ΔE -38 ± 3 kJ/mol   Ea = 282 ± 3 kJ/mol
* C[C@@H](/C=C\F)[C@H]1C[C@H]1O, ΔE +41 ± 3 kJ/mol   Ea = 295 ± 3 kJ/mol
* C[C@H](C1C=C1)[C@@H](O)CF, ΔE +136 ± 3 kJ/mol   Ea = 332 ± 3 kJ/mol


CCC1=CC=C(C)C1(F)CN
* CCC1=C(F)C(C)(CN)C=C1, ΔE +3 ± 3 kJ/mol   Ea = 163 ± 3 kJ/mol  ([1,5] shift of a group)
* C=N.CCC1=CCC(C)=C1F, ΔE +87 ± 3 kJ/mol   Ea = 185 ± 3 kJ/mol
* CCC1=C(CN)C(C)(F)C=C1, ΔE +6 ± 3 kJ/mol   Ea = 209 ± 4 kJ/mol  ([1,5] shift of a group)
* CCC1(F)C=CC(C)=C1CN, ΔE +3 ± 3 kJ/mol   Ea = 216 ± 4 kJ/mol  ([1,5] shift of a group)
* CC[C@@H]1C=C[C@@]2(C)NC[C@@]12F, ΔE +33 ± 3 kJ/mol   Ea = 251 ± 9 kJ/mol
* C=C1C=C[C@@H](CC)[C@@]1(F)CN, ΔE 0 ± 3 kJ/mol   Ea = 312 ± 3 kJ/mol  ([1,5] hydrogen shift)